Calculated reactions, lowest barriers found (gas phase, electronic energies; ±0.012 eV)

Start: C1=C2CCC2=CC1

| product | barrier (eV) | reaction energy (eV) |
|---|---|---|
| C1=CC2=C(C1)CC2 | 1.29 | 0.02 |